Lowest calculated barriers found (electronic energies, gas phase; products apart; machine-learned potential, ±0.5 kcal/mol)

# C=C(C)C=C=C=S
→ CC1=CC(=C=S)C1: Ea = 38 kcal/mol   ΔE = +3 kcal/mol  (ring closure (ring of 4))
→ C#CC=S.C=C=C: Ea = 79 kcal/mol   ΔE = +49 kcal/mol